Isomers, calculated energies in kcal/mol (gas phase, electronic energies; best shapes found; ±0.8 kcal/mol)

isomer,energy
CO/C=N/OC(=O)CCC(=O)O,0
CO/C=N/OC1(O)CCC(=O)O1,6
CCC(=O)OC(=O)O/N=C/OC,10
CO/C=N/OC(=O)CC=C(O)O,22